Computed reactions, easiest found (electronic energies, gas phase; relative to separate molecules; products apart, ions in contact; closed-shell steps only)

# C=CNSC(O)(C#CCl)CN
→ C=CN[S-].NCC(=[OH+])C#CCl: ΔE = +37.0 ± 2.1 kcal/mol; Ea = 38.8 ± 2.1 kcal/mol  (dissociation)
→ C=CNSC(O)=C=CCl.C=N: ΔE = +18.8 ± 0.8 kcal/mol; Ea = 51.0 ± 0.8 kcal/mol
→ C=CNS.NCC(=O)C#CCl: ΔE = +15.2 ± 0.8 kcal/mol; Ea = 54.2 ± 0.8 kcal/mol
→ C/C=N/SC(O)(C#CCl)CN: ΔE = -5.6 ± 0.8 kcal/mol; Ea = 64.5 ± 0.8 kcal/mol  ([1,3] hydrogen shift)
→ C=CN1SC(O)(CN)C=C1Cl: ΔE = -35.0 ± 0.8 kcal/mol; Ea = 79.1 ± 0.9 kcal/mol
# COC(C)(O)C#CS
→ CC(=O)C#CS.CO: ΔE = +8.6 ± 0.6 kcal/mol; Ea = 42.6 ± 0.6 kcal/mol  (loss of methanol)
→ COC(C)(O)C=C=S: ΔE = -16.0 ± 0.6 kcal/mol; Ea = 45.8 ± 0.6 kcal/mol
→ C=O.CC(O)=C=CS: ΔE = +11.9 ± 0.6 kcal/mol; Ea = 47.6 ± 0.6 kcal/mol  (loss of formaldehyde)
→ C.COC(=O)C#CS: ΔE = -3.9 ± 0.6 kcal/mol; Ea = 87.9 ± 0.6 kcal/mol  (loss of methane)
# CCSC(C)=O.CP1OCCS1
→ CCS[C@](C)(O)[C@H]1COP(C)S1: ΔE = -3.1 ± 0.8 kcal/mol; Ea = 76.6 ± 0.8 kcal/mol  (addition)